Lowest calculated barriers found (electronic energies, gas phase; products apart; closed-shell steps only)

**COC(N)CC(=O)C=O**

| product | barrier (kJ/mol) | reaction energy (kJ/mol) | kind |
|---|---|---|---|
| CO[C@@H]1CC(=O)[C@H](O)N1 | 153 ± 3 | -30 ± 3 |  |
| C=C(O)C=O.COC=N | 171 ± 3 | 55 ± 3 |  |
| CO.N=CCC(=O)C=O | 256 ± 3 | 78 ± 3 | loss of methanol |
| COC(N)/C=C(\O)C=O | 324 ± 3 | 7 ± 3 | [1,3] hydrogen shift |

**CSCC(Cl)CCO**

| product | barrier (kJ/mol) | reaction energy (kJ/mol) | kind |
|---|---|---|---|
| CSC(CCl)CCO | 196 ± 2 | 8 ± 2 |  |
| CS/C=C/CCO.Cl | 218 ± 2 | 80 ± 2 | loss of hydrogen chloride |
| CSC/C=C/CO.Cl | 247 ± 2 | 83 ± 2 | loss of hydrogen chloride |
| C=CC(Cl)CSC.O | 298 ± 2 | 62 ± 2 | loss of water |
| CSCCC(Cl)CO | 303 ± 2 | -1 ± 2 |  |
| C=C(Cl)CCO.CS | 331 ± 3 | 97 ± 2 | loss of methanethiol |
| C=O.CSCC(C)Cl | 404 ± 2 | 83 ± 2 | loss of formaldehyde |

**F[C@@]1(S)SC[C@@]2(CN2)C1=S**

| product | barrier (kJ/mol) | reaction energy (kJ/mol) | kind |
|---|---|---|---|
| FC(=S)C(=S)C1(CS)CN1 | 166 ± 3 | 58 ± 3 |  |
| C=[NH+]C1=C([S-])C(F)(S)SC1 | 179 ± 9 | -11 ± 3 | ring opening |
| C=NC1=C(S)C(F)(S)SC1 | 229 ± 3 | -29 ± 3 |  |

**C[C@@]12C=C(Cl)[C@@H]1C2**

| product | barrier (kJ/mol) | reaction energy (kJ/mol) | kind |
|---|---|---|---|
| CC1=CC(Cl)=CC1 | 124 ± 9 | -190 ± 2 | ring opening |
| C=C1C(C)=CC1Cl | 263 ± 9 | -83 ± 2 |  |
| C=C1CC=C(Cl)C1 | 275 ± 2 | -166 ± 2 |  |
| CC1=CC=C(Cl)C1 | 297 ± 2 | -189 ± 2 |  |

**C=CO/C=N/C(C)(C)F**

| product | barrier (kJ/mol) | reaction energy (kJ/mol) | kind |
|---|---|---|---|
| C#C.CC(C)(F)NC=O | 248 ± 3 | 87 ± 3 | loss of acetylene |
| CC(C)(F)/N=C/CC=O | 306 ± 3 | -34 ± 3 | [1,3] shift of a group |
| C=C.CC(C)(F)N=C=O | 390 ± 3 | -15 ± 3 | loss of ethylene |

**CSC#CC=C=C=S**

| product | barrier (kJ/mol) | reaction energy (kJ/mol) | kind |
|---|---|---|---|
| CSC1=C=CC#CS1 | 145 ± 3 | 136 ± 2 | ring closure (ring of 6) |
| CC(=C=S)C=C=C=S | 256 ± 3 | -81 ± 2 | [1,5] shift of a group |